Computed reactions, easiest found (gas phase, electronic energies; reactants and products apart; machine-learned potential, ±0.7 kcal/mol)

{
  "reactant": "C[C@H]1[C@@H](C#N)[C@@]1(C)O",
  "reactions_kcal_mol": [
    {
      "product": "CC(=O)C(C)C=C=N",
      "barrier": 34.5,
      "reaction_energy": 7.0
    },
    {
      "product": "C=CC(C)(O)C=C=N",
      "barrier": 52.1,
      "reaction_energy": 22.9
    },
    {
      "product": "C=C(O)C(C)C=C=N",
      "barrier": 57.2,
      "reaction_energy": 18.9
    },
    {
      "product": "C=C1[C@H](C#N)[C@@H]1C.O",
      "barrier": 79.3,
      "reaction_energy": 26.2,
      "type": "loss of water"
    }
  ]
}


{
  "reactant": "C=CC(F)SNC(C)(C)Cl",
  "reactions_kcal_mol": [
    {
      "product": "C=CC(F)SN=C(C)C.Cl",
      "barrier": 23.5,
      "reaction_energy": 11.8,
      "type": "loss of hydrogen chloride"
    }
  ]
}


{
  "reactant": "CC1=C(F)NC1.OC1C=C1CS",
  "reactions_kcal_mol": [
    {
      "product": "C[C@]1([C@@H]2[C@@H](O)[C@H]2CS)CN=C1F",
      "barrier": 18.1,
      "reaction_energy": -59.0,
      "type": "addition"
    },
    {
      "product": "C[C@]1([C@]2(CS)C[C@H]2O)CN=C1F",
      "barrier": 20.3,
      "reaction_energy": -57.8,
      "type": "addition"
    },
    {
      "product": "C[C@H]1CN[C@]1(F)[C@@H]1/C(=C\\S)[C@H]1O",
      "barrier": 32.8,
      "reaction_energy": -46.3,
      "type": "addition"
    }
  ]
}